Loss of water, calculated barrier (gas phase, no zero-point energy; closed-shell steps only)

barrier in kJ/mol
C[C@@]1(O)OCS[C@H]1O → CC1=C(O)SCO1.O: 308 ± 3
CCCC(O)COS(C)(=O)=O → CC/C=C/COS(C)(=O)=O.O: 322 ± 3
CCC(O)(C=O)N(C)SC → C/C=C(/C=O)N(C)SC.O: 271 ± 3
CCCC(=O)C(C)(O)O → C=C(O)C(=O)CCC.O: 264 ± 2
COP(=O)(CC(C)O)OC → C/C=C/P(=O)(OC)OC.O: 285 ± 3
OOCC(O)CC1CC1 → O.O/C=C(/O)CC1CC1: 234 ± 2
COP(=O)(OC)OCC(C)O → C=CCOP(=O)(OC)OC.O: 309 ± 3
CC#CC(N)(O)O → CC#CC(=N)O.O: 228 ± 2
O=S(=O)(O)OCC(O)CC(F)(F)F → O.O=S1(=O)OCC(CC(F)(F)F)O1: 282 ± 4
O=C(CC(O)CF)OO → O.O=C(/C=C/CF)OO: 256 ± 3
C/C=C(\NO)C(=S)O[SiH2]C → C=CC(=N)C(=S)O[SiH2]C.O: 194 ± 3
BNC(C)(O)/C(=C/N)CS → B/N=C(C)/C(=C/N)CS.O: 236 ± 3
COC(=O)CC(O)COO → COC(=O)C/C=C/OO.O: 327 ± 2
CC#CC(N)(O)O → C=C=C=C(N)O.O: 296 ± 2
O=NOCC(O)CS → O.O=NOC/C=C/S: 292 ± 2
CC#C[C@@](C)(O)[C@@H](C)CC → CC#C/C(C)=C(\C)CC.O: 293 ± 2
CC(C)(C)CC(O)CON=O → CC(C)(C)/C=C/CON=O.O: 299 ± 3
O=S(=O)(O)OCC(O)CC(F)(F)F → O.O=S(=O)(O)OC/C=C/C(F)(F)F: 305 ± 4
CC#CC(N)(O)O → CC#CC(N)=O.O: 153 ± 2
CC(O)COP(=O)(O)O → C/C=C/OP(=O)(O)O.O: 329 ± 3
CSCC(O)CP(=O)(O)O → CS/C=C/CP(=O)(O)O.O: 303 ± 3
C=CCCPC(O)O → C=CCC/P=C/O.O: 231 ± 2
CCCC(=O)C(C)(O)O → CCCC(=O)C(C)=O.O: 183 ± 2
CC(O)CC(Cl)=C=O → C=CCC(Cl)=C=O.O: 302 ± 2
C[C@@H]1C[SiH2]P[C@]1(O)Cl → CC1C[SiH2]P=C1Cl.O: 241 ± 2